[R]C(Cl)CC[O-] ([1,4] hydrogen shift): calculated barriers against R (gas phase, electronic energies; lowest routes found)

R = methyl: CC(Cl)CC[O-] → C[C-](Cl)CCO

| R | barrier (kcal/mol) | reaction energy (kcal/mol) |
|---|---|---|
| carboxy | 2.1 ± 0.6 | -16.8 ± 0.6 |
| nitro | 2.2 ± 0.6 | -16.7 ± 0.6 |
| methoxycarbonyl | 3.1 ± 0.6 | -11.4 ± 0.6 |
| cyano | 3.3 ± 0.5 | -6.5 ± 0.5 |
| formyl | 5.0 ± 0.5 | -12.7 ± 0.5 |
| ethynyl | 6.0 ± 0.5 | -2.9 ± 0.5 |
| acetyl | 6.2 ± 0.6 | -8.9 ± 0.6 |
| propynyl | 7.5 ± 0.6 | 0.4 ± 0.6 |
| trifluoromethyl | 8.2 ± 0.6 | 1.9 ± 0.6 |
| methylsulfonyl | 8.3 ± 0.6 | -5.0 ± 0.6 |
| silyl | 8.7 ± 0.4 | 1.6 ± 0.4 |
| 4-pyridyl | 9.0 ± 0.8 | -4.9 ± 0.8 |
| mercapto | 9.1 ± 0.4 | 0.6 ± 0.4 |
| bromo | 9.6 ± 0.4 | 1.6 ± 0.4 |
| dimethylphosphino | 9.8 ± 0.6 | 2.5 ± 0.6 |
| 4-(trifluoromethyl)phenyl | 9.8 ± 1.1 | -4.4 ± 1.1 |
| 4-cyanophenyl | 10.2 ± 0.9 | -8.0 ± 0.9 |
| methylsulfinyl | 10.4 ± 0.6 | 1.2 ± 0.6 |
| trifluoromethoxy | 10.4 ± 0.7 | 2.4 ± 0.7 |
| chloro | 10.7 ± 0.4 | 3.8 ± 0.4 |
| 2-furyl | 11.2 ± 0.7 | 0.3 ± 0.7 |
| vinyl | 11.4 ± 0.5 | 2.4 ± 0.5 |
| phenyl | 11.6 ± 0.8 | 2.2 ± 0.8 |
| 2-thienyl | 11.7 ± 0.7 | 1.3 ± 0.7 |
| isopropenyl | 12.2 ± 0.6 | 3.8 ± 0.6 |
| methylthio | 12.4 ± 0.5 | 6.5 ± 0.5 |
| difluoromethyl | 12.7 ± 0.6 | 6.5 ± 0.6 |
| 4-methoxyphenyl | 13.0 ± 0.9 | 5.3 ± 0.9 |
| 4-chlorophenyl | 13.3 ± 0.8 | 0.8 ± 0.8 |
| fluoromethyl | 13.4 ± 0.5 | 7.2 ± 0.5 |
| 4-methylphenyl | 14.0 ± 0.8 | 3.2 ± 0.8 |
| 4-fluorophenyl | 14.5 ± 0.8 | 4.0 ± 0.9 |
| tert-butyl | 14.5 ± 0.7 | 11.3 ± 0.7 |
| acetoxy | 15.2 ± 0.6 | 9.7 ± 0.6 |
| 4-aminophenyl | 15.6 ± 0.8 | 6.0 ± 0.8 |
| methoxy | 15.7 ± 0.5 | 10.3 ± 0.5 |
| aminomethyl | 15.8 ± 0.5 | 11.2 ± 0.5 |
| fluoro | 16.0 ± 0.4 | 10.6 ± 0.4 |
| oxiranyl | 16.9 ± 0.6 | 13.6 ± 0.6 |
| cyclobutyl | 17.0 ± 0.7 | 13.1 ± 0.7 |
| 2-oxopropyl | 17.1 ± 0.6 | 14.2 ± 0.6 |
| propargyl | 17.2 ± 0.6 | 12.7 ± 0.6 |
| H | 17.3 ± 0.4 | 14.5 ± 0.3 |
| carboxymethyl | 17.3 ± 0.6 | 13.4 ± 0.6 |
| cyclopropyl | 17.4 ± 0.6 | 14.1 ± 0.6 |
| isopropyl | 17.6 ± 0.6 | 14.6 ± 0.6 |
| phenoxy | 17.7 ± 0.8 | 9.4 ± 0.8 |
| ethyl | 17.7 ± 0.5 | 13.7 ± 0.5 |
| methoxymethyl | 18.1 ± 0.6 | 13.6 ± 0.6 |
| methyl | 18.4 ± 0.5 | 14.8 ± 0.4 |
| cyanomethyl | 19.7 ± 0.6 | 13.9 ± 0.6 |
| allyl | 19.7 ± 0.6 | 15.4 ± 0.6 |
| benzyl | 19.8 ± 0.8 | 15.4 ± 0.8 |
| chloromethyl | 19.9 ± 0.5 | 15.0 ± 0.5 |
| dimethylamino | 20.2 ± 0.6 | 15.2 ± 0.6 |